[R]C(CO)CO (loss of water): calculated barriers against R (electronic energies, gas phase; products apart; closed-shell steps only; lowest routes found)

R = isopropenyl: C=C(C)C(CO)CO → C=C(C)C(=C)CO.O

| R | barrier (kcal/mol) | reaction energy (kcal/mol) |
|---|---|---|
| hydroxymethyl | 70.4 ± 0.3 | 12.8 ± 0.3 |
| hydroxy | 76.8 ± 0.2 | 9.2 ± 0.2 |
| fluoromethyl | 68.2 ± 0.5 | 12.3 ± 0.5 |
| difluoromethyl | 69.2 ± 0.6 | 14.0 ± 0.6 |
| chloro | 73.7 ± 0.4 | 14.0 ± 0.4 |
| cyclobutyl | 73.7 ± 0.4 | 12.1 ± 0.4 |
| dimethylamino | 74.2 ± 0.6 | 6.9 ± 0.6 |
| bromo | 72.4 ± 0.4 | 14.9 ± 0.4 |
| fluoro | 76.8 ± 0.4 | 12.8 ± 0.4 |
| chloromethyl | 68.4 ± 0.5 | 11.8 ± 0.5 |
| amino | 77.1 ± 0.4 | 7.9 ± 0.4 |
| trimethylsilyl | 66.0 ± 0.6 | 11.1 ± 0.6 |
| isopropyl | 71.8 ± 0.3 | 11.1 ± 0.3 |
| trifluoromethoxy | 73.6 ± 0.7 | 14.2 ± 0.7 |
| propargyl | 71.6 ± 0.3 | 12.0 ± 0.3 |
| aminomethyl | 75.5 ± 0.5 | 11.6 ± 0.5 |
| ethynyl | 67.0 ± 0.3 | 10.4 ± 0.3 |
| carboxymethyl | 76.3 ± 0.4 | 14.6 ± 0.4 |
| isopropenyl | 70.8 ± 0.3 | 9.2 ± 0.3 |
| benzyl | 73.2 ± 0.5 | 11.9 ± 0.5 |
| carbamoyl | 68.3 ± 0.6 | 14.7 ± 0.6 |
| ethyl | 73.3 ± 0.3 | 11.4 ± 0.3 |
| tert-butyl | 71.2 ± 0.4 | 10.9 ± 0.4 |
| 4-pyridyl | 68.6 ± 0.8 | 11.0 ± 0.8 |
| cyanomethyl | 71.8 ± 0.6 | 11.6 ± 0.6 |